Isomers by computed energy, kcal/mol (electronic energies, gas phase; best shapes found)

CC[C@@]1(C)[C@@H](C)P1C < CC[C@]1(C)CP[C@@H]1C < CCP1CC1(C)CC < C=C(CC)CPCC
0.0, 1.1 ± 0.6, 1.4 ± 0.6, 4.3 ± 0.6

CC(=N)C(NN)C(C)=O < C=C(N)C(NN)C(C)=O < C=C(N)/C(NN)=C(\C)O < C=C(N)C(NN)C(=C)O < C=C([O-])C(NN)C(C)=[NH2+]
0.0, 2.5 ± 0.6, 10.4 ± 0.6, 16.0 ± 0.6, 36.1 ± 0.6

CC[C@H]1COC(=O)C[C@@H]1S < C=C(CC)C(S)CC(=O)O < CC[C@@H](CO)[C@@H]1CC(=O)S1 < CC[C@@H](C=O)[C@@H](S)CC=O < CC[C@@H](CO)[C@@H](S)C=C=O < C=C(O)OCC(C=S)CC
0.0, 2.9 ± 0.7, 11.6 ± 0.7, 21.9 ± 0.7, 32.9 ± 0.7, 37.4 ± 0.7

CCS(C)(=O)=O < C=S(=O)(O)CC < CC=S(C)(=O)O < C=S(C)(=O)OC
0.0, 46.0 ± 0.4, 49.1 ± 0.4, 57.3 ± 0.4

CC1CC[SiH2]O1 < C[SiH2]CCC=O < CC(=O)CC[SiH3] < C/C(O)=C\C[SiH3] < C=C(O)CC[SiH3]
0.0, 28.5 ± 0.4, 31.6 ± 0.4, 42.3 ± 0.4, 43.3 ± 0.4

ClCCOc1ccccc1 < ClCCOC1=C=CC=CC1 < ClCCOC1=CC=C=CC1 < ClCC[OH+]c1[c-]cccc1
0.0, 70.3 ± 0.8, 74.5 ± 0.7, 86.9 ± 0.7

N#Cc1ccc(CCC(=O)O)cc1 < N#CC1=CCC2(C=C1)CCC(=O)O2 < N#CC1=C[C@H]2OC(=O)CC[C@@H]2C=C1 < N#CC1=C[C@H]2C3=C[C@@H]1O[C@]2(O)CC3
0.0, 27.0 ± 0.9, 33.0 ± 0.9, 66.8 ± 0.9

N#CCCC(F)F < N#CCC(F)CF < N=C=CCC(F)F < N=C1CC1C(F)F < FC(F)CC1C=N1
0.0, 9.0 ± 0.5, 26.2 ± 0.5, 40.1 ± 0.5, 43.6 ± 0.5

CC(=O)CCN(C)C < CN(C)CCCC=O < CN(C)C/C=C/CO < CN(C)CCC1CO1 < C[N+]1(C)CCC([O-])C1
0.0, 6.0 ± 0.6, 18.2 ± 0.6, 28.7 ± 0.6, 42.7 ± 0.6

C=CB(C#CCBr)P(=[NH2+])=C[O-] < CC1B(P(=[NH2+])=C[O-])C1=C=CBr < C/C=[B-](\C#CCBr)P(#[NH+])C=O
0.0, 33.0 ± 0.8, 34.1 ± 0.8